Isomers, calculated energies in kcal/mol (electronic energies, gas phase; best shapes found; machine-learned potential, ±0.6 kcal/mol)

isomer,energy
C=CC1=CCSN1C,0.0
C/N=C1\CCC1C=S,5.2
CN1SCC2CC=C21,16.4

isomer,energy
C/C=C(\C)S/C(S)=C/C,0.0
C=C[C@]1(C)S[C@]1(S)CC,0.8
C=C[C@]1(S)S[C@]1(C)CC,1.6
C/C=C(\C)[SH+]/C([S-])=C/C,34.0